Computed reactions, easiest found (gas phase, electronic energies; relative to separate molecules; products apart, ions in contact; closed-shell steps only; machine-learned potential)

C1=CCC=C1.N#Cc1ccncc1

| product | barrier (kJ/mol) | reaction energy (kJ/mol) | kind |
|---|---|---|---|
| N#CC1=C[C@@H]2N=C[C@H]1[C@H]1CC=C[C@H]12 | 108 ± 4 | -25 ± 4 | [4+2] cycloaddition |
| N#CC1=C[C@@H]2N=C[C@H]1[C@H]1C=CC[C@H]12 | 108 ± 4 | -28 ± 4 | [4+2] cycloaddition |
| C1=C[C@H]2C[C@@H]1C(c1ccncc1)=N2 | 109 ± 4 | -27 ± 4 | [4+2] cycloaddition |
| N#CC1=CC=N[C@@H]2[C@H]1[C@@H]1C=C[C@H]2C1 | 113 ± 4 | -3 ± 4 | [4+2] cycloaddition |
| N=C(c1ccncc1)C1C=CC=C1 | 142 ± 4 | -35 ± 4 | addition |
| N#Cc1ccnc(C2C=CCC2)c1 | 188 ± 4 | -97 ± 4 | addition |
| N#CC1=CCN=CC1C1=CC=CC1 | 204 ± 4 | +20 ± 4 | addition |
| C1=N[C@@H]2CC=C[C@@H]2[C@H]2C=NC=CC=12 | 226 ± 4 | +173 ± 4 | [4+2] cycloaddition |
| C1=N[C@@H]2CC=C[C@@H]2[C@@H]2C=NC=CC=12 | 227 ± 4 | +173 ± 4 | [4+2] cycloaddition |
| N=C(c1ccncc1)C1C=C=CC1 | 388 ± 4 | +234 ± 9 | addition |

C=[N+](C)C

| product | barrier (kJ/mol) | reaction energy (kJ/mol) | kind |
|---|---|---|---|
| C.C=[N+]=C | 418 ± 1 | +155 ± 1 | loss of methane |
| C.C#[N+]C | 453 ± 8 | +126 ± 1 | loss of methane |

C=P.N#CN

| product | barrier (kJ/mol) | reaction energy (kJ/mol) | kind |
|---|---|---|---|
| CPN=C=N | 66 ± 2 | -129 ± 1 | addition |
| N=C=NCP | 113 ± 2 | -54 ± 1 | addition |
| C=PC(=N)N | 138 ± 2 | -85 ± 1 | addition |
| CPNC#N | 143 ± 2 | -139 ± 2 | addition |
| NC12C[PH]1=N2 | 162 ± 2 | -113 ± 2 |  |
| N#CNCP | 177 ± 2 | -68 ± 1 | addition |
| C=P/N=C/N | 195 ± 2 | -119 ± 2 | addition |
| C=PNC#N.[H][H] | 252 ± 2 | +4 ± 1 |  |

C=C=NC(C)O

| product | barrier (kJ/mol) | reaction energy (kJ/mol) | kind |
|---|---|---|---|
| CC#N.CC=O | 100 ± 2 | -61 ± 2 | loss of acetaldehyde |
| C=CO.CC#N | 153 ± 2 | -22 ± 2 |  |
| C=C=N.CC=O | 218 ± 2 | +56 ± 2 | loss of acetaldehyde |

CC[C@@]1(N)C[C@@H](N)N1C

| product | barrier (kJ/mol) | reaction energy (kJ/mol) | kind |
|---|---|---|---|
| CCC(N)(CC=N)NC | 230 ± 3 | -6 ± 3 |  |
| C/C=C1\CC(N)N1C.N | 286 ± 3 | +62 ± 3 | loss of ammonia |
| CCC1=CC(N)N1C.N | 298 ± 3 | +95 ± 3 | loss of ammonia |

CCO.N#CC1CC1

| product | barrier (kJ/mol) | reaction energy (kJ/mol) | kind |
|---|---|---|---|
| CCOC(=N)C1CC1 | 216 ± 2 | -53 ± 2 | addition |
| CCO.N=C=C1CC1 | 308 ± 2 | +155 ± 2 | hydrogen shift, carried by another molecule |